Lowest calculated barriers found (gas phase, no zero-point energy; reactants and products apart; machine-learned potential, ±4 kJ/mol)

O=C(F)CC=S.O=C1CC12BO2

| product | reaction energy (kJ/mol) | barrier (kJ/mol) | kind |
|---|---|---|---|
| FC1(CC=S)OBOC2=C(C2)O1 | -167 | 6 |  |
| O=C1C[C@@]12OBO[C@]2(F)CC=S | -304 | 27 |  |
| O=C1CC12OB2F.O=CCC=S | -112 | 87 |  |